Lowest calculated barriers found (electronic energies, gas phase; reactants and products apart; closed-shell steps only; ±0.6 kcal/mol)

**CC(=O)C(C)CCC#N**

| product | barrier (kcal/mol) | reaction energy (kcal/mol) | kind |
|---|---|---|---|
| C[C@@H]1CC=C=N[C@@]1(C)O | 63 | 52 |  |
| C=C(C)C(C)=O.C=C=N | 69 | 48 |  |
| CC1=C(C)OC(=N)CC1 | 81 | 7 |  |
| C.CC(=C=O)CCC#N | 91 | 29 | loss of methane |
| C=C=O.CCCCC#N | 92 | 29 | loss of ketene |
| CC(=O)C(C)CC=C=N | 96 | 28 |  |
| C=C(C)C(C)=O.CC#N | 100 | 21 |  |
| C#N.C=CC(C)C(C)=O | 103 | 32 | loss of hydrogen cyanide |

---

**CN1C(=S)C1Cl.O=CC1=CCP1**

| product | barrier (kcal/mol) | reaction energy (kcal/mol) | kind |
|---|---|---|---|
| CN(C(Cl)C=S)P1CC=C1C=O | 43 | -43 |  |

---

**CCOC(=S)CNC**

| product | barrier (kcal/mol) | reaction energy (kcal/mol) | kind |
|---|---|---|---|
| C=C.CNCC(=O)S | 50 | 17 | loss of ethylene |
| CCSC(=O)CNC | 52 | -10 | [1,3] shift of a group |
| C=C(S)OCC.C=N | 61 | 32 |  |
| C=C.CNCC(O)=S | 69 | 19 | loss of ethylene |
| CC=O.CNCC=S | 71 | 25 | loss of acetaldehyde |
| CCO.CNC=C=S | 77 | 38 | loss of ethanol |